Retro-[2+2] cycloaddition, calculated barrier and reaction energy (gas phase, no zero-point energy; products apart; closed-shell steps only; machine-learned potential)

barrier, reaction energy in kcal/mol
- C[C@@]1(N)CO[C@H]1Cl → C=C(C)N.O=CCl: 57.2 ± 0.5, -1.9 ± 0.5
- CNC1N=CN1 → C#N.CNC=N: 42.1 ± 0.4, -11.2 ± 0.4
- C=C=C(C)C1NCN1C → C=C=C(C)/C=N\C.C=N: 53.7 ± 2.1, 9.3 ± 0.6
- O[C@@H]1CO[C@]1(Cl)Br → C=CO.O=C(Cl)Br: 58.0 ± 0.5, -1.1 ± 0.5
- CC(C)C1C[BH-](S)[NH2+]1 → C=CC(C)C.NBS: 32.2 ± 0.6, -4.4 ± 0.6
- C=C=C1O[C@@H]([C@H](C)OC)N1S → C=C=C=NS.COC(C)C=O: 45.0 ± 0.8, 7.9 ± 0.8
- C[C@@H]1OC[C@@H]1S → C/C=C\S.C=O: 64.0 ± 0.5, 10.7 ± 0.4
- NS[C@@H](S)[C@H]1CNO1 → C=N.NSC(S)C=O: 40.8 ± 2.1, -29.1 ± 0.6
- C=C=C(C)C1NCN1C → C=C=C(C)/C=N/C.C=N: 55.7 ± 2.1, 4.0 ± 0.6
- C=C=C(C)C1NCN1C → C=C=C(C)C=N.C=NC: 47.4 ± 2.1, 2.2 ± 0.6
- C[C@@]1(N)CO[C@H]1Cl → C/C(N)=C\Cl.C=O: 69.4 ± 2.1, 11.3 ± 0.5
- CC1O/C(=N\C(=O)Cl)S1 → CC=S.O=C=NC(=O)Cl: 40.6 ± 0.6, 4.9 ± 0.6